Computed reactions and their energies (gas phase, electronic energies; machine-learned potential, ±3 kJ/mol)

reaction, reaction energy (kJ/mol)
CCN[C@]1(S)C[C@@H]2C[C@@H]21>>CC[NH2+][C@]1([S-])C[C@@H]2C[C@@H]21  +71
CCN[C@]1(S)C[C@@H]2C[C@@H]21>>CCNC(=S)[C@H]1C[C@H]1C  -118
CCN[C@]1(S)C[C@@H]2C[C@@H]21>>CC/N=C(\S)CC1CC1  -63